Computed reactions, easiest found (gas phase, electronic energies; relative to separate molecules; ±0.8 kcal/mol)

Reactions of C#COC1=NCC1
- C#COC(=C)N=C: barrier 37.5 kcal/mol, reaction energy -0.5 kcal/mol

* * *

Reactions of CC(N)C(=N)F.CC1=CNSC1
- C[C@H](N)[C@](N)(F)[C@]1(C)C=NSC1: barrier 31.6 kcal/mol, reaction energy -25.1 kcal/mol
- CC1=CSN[C@H]1[C@](N)(F)[C@@H](C)N: barrier 48.5 kcal/mol, reaction energy -16.8 kcal/mol